Loss of acetylene: 4 computed examples (electronic energies, gas phase; products apart; closed-shell steps only; machine-learned potential, ±0.4 kcal/mol)

reaction energy, barrier in kcal/mol
C=COC#CC#COC | C#C.COC#CC=C=O | 5.3 | 45.5
C=CO/N=C/Cl | C#C.O=NCCl | 45.7 | 77.3
C=C[C@@H]1C[C@@H](C)OC1=C | C#C.CC1=CCC(C)O1 | 37.3 | 68.8
C=CC(N)C#CP | C#C.NC=C=CP | 39.5 | 69.9